Lowest calculated barriers found (electronic energies, gas phase; closed-shell steps only; machine-learned potential)

From CC1=C2C[C@@H](C)SC[C@@H]12

| product | reaction energy (kJ/mol) | barrier (kJ/mol) | kind |
|---|---|---|---|
| C/C=C/C1=C(C)C1CS | 49 ± 3 | 317 ± 9 |  |
| C=C1C=C1CC(C)SC | 93 ± 3 | 339 ± 9 |  |
| CSC(C)/C=C1C=C\1C | 80 ± 3 | 345 ± 3 |  |